Isomers by computed energy, kcal/mol (electronic energies, gas phase; best shapes found; machine-learned potential)

CC(C)=CC(Cl)=C(N)N  0
CC(C)C1=C(Cl)C(N)N1  22 ± 1
CC(C)=C=C(Cl)C(N)N  23 ± 1

CC/C(F)=C\C1=CC(C)=CC1  0
CC[C@@]1(F)C=C2C=C(C)[C@H]1C2  63 ± 1
CC[C@@]1(F)CC2=C[C@@H]1C(C)=C2  76 ± 2

CC1=C(S)N[C@@H](C)[C@@H]1Cl  0
CC1=C[C@H](C)N[C@@]1(S)Cl  2 ± 1
CC/C(Cl)=C(/C)C(=N)S  10 ± 1
C/C=C(/Cl)C(C)C(=N)S  12 ± 1
CC1=C([S-])[NH2+][C@@H](C)[C@@H]1Cl  12 ± 1

N/C=C(/CF)OCO  0
NC/C(=C/F)OCO  3 ± 1
OCOC1(CF)CN1  9 ± 1

N#C[C@]12CC[C@H](C1)[C@@](N)(Cl)C2  0
CC[C@@H]1C=C(C#N)C[C@]1(N)Cl  12 ± 1
C=C(C#N)CC(CC)C(=N)Cl  24 ± 1
CCC/C=C(/C#N)CC(=N)Cl  24 ± 1

CC(F)C1=NCCC1  0
C=CC1(F)CCCN1  5 ± 1
C[C@@H]1N2CCC[C@@]12F  17 ± 1

C=C/C(Cl)=C/N(C)C  0
C/C=C(/Cl)C1CN1C  8 ± 1
CN(C)C1CC=C1Cl  10 ± 1
C/C=C(/Cl)[C]N(C)C  27 ± 1

C[O+]1CC=CCC1  0
C/[O+]=C/CC1CC1  11 ± 1
COC[CH+]C1CC1  23 ± 1
C=[O+]CCC1CC1  23 ± 1

O=C1CC(Cl)C=C1S  0
OC1=CC(Cl)CC1=S  4 ± 1
O=C1CC(Cl)CC1=S  9 ± 1
O=C1CCC(Cl)C1=S  10 ± 1
O=C1C(=S)CCC1Cl  11 ± 1

S/C=C1\C=CN=CO1  0
S=CC1=CCN=CO1  4 ± 1
S=CC1=CC=NCO1  7 ± 1
S=C[C@@]12C[C@@H]1N=CO2  13 ± 1
[S-]/C=C1/C=C[NH+]=CO1  32 ± 1
[S-]/C=C1\C=CN=C[OH+]1  62 ± 1
C1=C2O[C@@H](S1)N1C[C@H]21  68 ± 1